Calculated relative energies of isomers, kJ/mol (gas phase, no zero-point energy; best shapes found; machine-learned potential, ±2 kJ/mol)

COC/C(=C\Cl)CC(N)=O  0
COC[C@@H]1[C@@H](Cl)[C@H]1C(N)=O  34
COC/C(=C\Cl)CC(=N)O  52
COCC1=C[C@@H](N)O[C@H]1Cl  53
COC[C@@]12C[C@]1(N)O[C@H]2Cl  181

---

CCC#CCC(C)F  0
CCC#CC(C)CF  14
CC/C(F)=C1/CC1C  31

---

NOc1ncc(S)o1  0
NOC(=O)N=C=CS  61
NOC(=O)[NH+]=C=C[S-]  144

---

C[C@@H]1NCC[C@@H]1O  0
C[C@@H]1NCO[C@H]1C  12
C=N[C@@H](C)[C@H](C)O  42